Calculated relative energies of isomers, kcal/mol (gas phase, electronic energies; best shapes found; from a machine-learned potential, ±0.6 kcal/mol)

C=CC1=NC[SiH2]C1=C  0.0
C#CC1=C(C)[SiH2]CN1  13.1
C=C1CC2=C1NC[SiH2]2  14.1
C=C=C1NC[SiH2]C1=C  20.4